Calculated barriers (gas phase, electronic energies; relative to separate molecules; from a machine-learned potential, ±3 kJ/mol)

Br.C#CCC1CO1
* C#CCC(Br)CO, Ea = 110 kJ/mol
* C#CCC(O)CBr, Ea = 121 kJ/mol
* C=C(Br)CC1CO1, Ea = 141 kJ/mol  (addition)
* Br/C=C/CC1CO1, Ea = 177 kJ/mol  (addition)

Br.C1CC(C2CO2)C1
* OCC(Br)C1CCC1, Ea = 88 kJ/mol
* COC(Br)C1CCC1, Ea = 177 kJ/mol

Br.c1csc(C2CO2)c1
* OC/C=C1/SC=CC1Br, Ea = 28 kJ/mol
* Br[C@@H]1C=C([C@@H]2CO2)SC1, Ea = 118 kJ/mol  (addition)
* Br[C@@]1([C@H]2CO2)CC=CS1, Ea = 127 kJ/mol  (addition)
* Br[C@@H]1C=CS[C@H]1[C@@H]1CO1, Ea = 130 kJ/mol  (addition)
* Br[C@@H]1C=C[C@@H]([C@H]2CO2)S1, Ea = 130 kJ/mol  (addition)
* Br[C@@H]1C=CS[C@H]1[C@H]1CO1, Ea = 138 kJ/mol  (addition)
* Br[C@@H]1CC=C([C@@H]2CO2)S1, Ea = 146 kJ/mol  (addition)